Substituent effects on [R]C=CO with ozone ([3+2] cycloaddition), computed (gas phase, electronic energies; relative to separate molecules; lowest routes found; from a machine-learned potential)

R = chloro: O/C=C/Cl.O=[O+][O-] → O[C@@H]1OOO[C@H]1Cl

| R | barrier (kcal/mol) | reaction energy (kcal/mol) |
|---|---|---|
| benzyl | -0.1 ± 0.6 | -60.8 ± 0.8 |
| propargyl | 0.4 ± 0.4 | -61.8 ± 0.4 |
| propynyl | 0.4 ± 0.4 | -55.2 ± 0.4 |
| tert-butyl | 0.4 ± 0.5 | -62.8 ± 0.6 |
| 2-furyl | 0.5 ± 0.5 | -55.9 ± 0.5 |
| chloro | 0.6 ± 0.5 | -61.1 ± 0.5 |
| methylthio | 0.7 ± 0.7 | -59.2 ± 0.7 |
| acetoxy | 1.7 ± 0.5 | -65.9 ± 0.4 |
| H | 2.8 ± 0.3 | -59.1 ± 0.2 |
| methylsulfonyl | 4.6 ± 0.7 | -53.7 ± 0.8 |